Lowest calculated barriers found (gas phase, no zero-point energy; relative to separate molecules; products apart, ions in contact; closed-shell steps only)

From CN(CF)C[BH2-][S+]1CC(Br)CS1

| product | barrier (kcal/mol) | reaction energy (kcal/mol) |
|---|---|---|
| CN(CF)CBSCC(Br)CS | 58.8 ± 2.2 | -19.8 ± 0.8 |
| CC(Br)CSSBCN(C)CF | 66.4 ± 0.9 | -19.1 ± 0.8 |

From C=CCOC(C)C(C)(C)Cl

| product | barrier (kcal/mol) | reaction energy (kcal/mol) |
|---|---|---|
| C=CC.CC(=O)C(C)(C)Cl | 44.3 ± 0.7 | -0.2 ± 0.7 |
| C=CCOC(C)C(=C)C.Cl | 52.3 ± 0.7 | 20.9 ± 0.7 |
| C=CC(C)(C)Cl.C=CCO | 69.0 ± 0.7 | 19.1 ± 0.7 |
| C=C=C.CC(O)C(C)(C)Cl | 80.5 ± 0.7 | 23.4 ± 0.7 |
| C[C@@H]1CO[C@@H](C(C)(C)Cl)C1 | 89.3 ± 0.8 | -20.8 ± 0.7 |

From CC[C@@]1(C=O)CC[C@]1(O)CN

| product | barrier (kcal/mol) | reaction energy (kcal/mol) |
|---|---|---|
| CC/C(=C\O)CCC(=O)CN | 38.2 ± 0.8 | -3.8 ± 0.8 |
| CCC1(C=O)CCC1=O.CN | 92.4 ± 0.8 | 14.9 ± 0.8 |

From C#CC(C)N=C

| product | barrier (kcal/mol) | reaction energy (kcal/mol) |
|---|---|---|
| C#N.C=C=CC | 41.8 ± 0.4 | 0.3 ± 0.4 |
| C#C[C-](C)[NH+]=C | 64.8 ± 0.4 | 19.8 ± 0.4 |
| CC1=NCC=C1 | 67.4 ± 0.4 | -44.3 ± 0.4 |
| C=NC1(C)C=C1 | 71.4 ± 0.4 | 16.7 ± 0.4 |

From CCC=C=CO

| product | barrier (kcal/mol) | reaction energy (kcal/mol) |
|---|---|---|
| CC/C=C/C=O | 48.0 ± 0.2 | -25.7 ± 0.2 |
| CC/C=C\C=O | 50.2 ± 0.3 | -22.9 ± 0.2 |
| O/C=C\C1CC1 | 56.4 ± 2.0 | -8.0 ± 0.2 |
| C#CCO.C=C | 61.0 ± 0.3 | 31.3 ± 0.2 |
| C#CC=O.CC | 86.0 ± 0.2 | 18.6 ± 0.2 |

From CO/C=C/N(C)COC(C)C

| product | barrier (kcal/mol) | reaction energy (kcal/mol) |
|---|---|---|
| CC(C)OCN(C)C1COC1 | 75.9 ± 0.8 | 5.8 ± 0.8 |
| C/N=C\C(OC)C(C)C.C=O | 79.5 ± 0.8 | 10.2 ± 0.8 |
| CCC.CO/C=C/N(C)C=O | 93.6 ± 2.1 | -10.9 ± 0.8 |

From CC1=C=NC(C)=CC1

| product | barrier (kcal/mol) | reaction energy (kcal/mol) |
|---|---|---|
| C=C/C(C)=N\C#CC | 27.9 ± 0.6 | -7.3 ± 0.6 |
| [C-]#[N+]/C(C)=C\C=C\C | 44.9 ± 0.6 | -24.1 ± 0.6 |
| CC1=CCC(C)=N[C]1 | 48.6 ± 0.6 | 7.6 ± 0.6 |
| CC1=NC2=C(C)CC12 | 52.8 ± 0.6 | 27.1 ± 0.6 |
| Cc1ccc(C)nc1 | 55.2 ± 0.6 | -71.4 ± 0.6 |

From C=C=CC(CC)B(C)C

| product | barrier (kcal/mol) | reaction energy (kcal/mol) |
|---|---|---|
| C=C=C=CCC.CBC | 46.6 ± 0.6 | 39.1 ± 0.6 |
| C=C.C=C/C=C/B(C)C | 52.2 ± 0.6 | 7.9 ± 0.6 |
| C=CC(/C=C\C)B(C)C | 55.7 ± 0.7 | -11.2 ± 0.6 |

From CC#CN=C=NN

| product | barrier (kcal/mol) | reaction energy (kcal/mol) |
|---|---|---|
| C/C=C1N=C\1N=N | 66.9 ± 0.5 | 17.8 ± 0.5 |

From CC(C)(C)C=C=[NH2+]

| product | barrier (kcal/mol) | reaction energy (kcal/mol) |
|---|---|---|
| CC(=[NH2+])C=C(C)C | 53.1 ± 0.5 | -35.3 ± 0.5 |
| CC1(C)C=C([NH3+])C1 | 65.4 ± 0.5 | -1.9 ± 0.5 |
| C.CC(C)=C=C=[NH2+] | 71.4 ± 0.5 | 17.6 ± 0.5 |

From C=C(N=N)ON.CCSSC

| product | barrier (kcal/mol) | reaction energy (kcal/mol) |
|---|---|---|
| CCSSCC/C(=N\N)ON | 41.4 ± 2.1 | -35.5 ± 0.8 |
| C/C=[S+]/SC.C=C([N-]N)ON | 45.0 ± 2.1 | 37.4 ± 2.1 |

From C#CC(=C)NSC(=O)Br

| product | barrier (kcal/mol) | reaction energy (kcal/mol) |
|---|---|---|
| Br.C#CC(=C)N=S.[C-]#[O+] | 41.4 ± 0.7 | 43.4 ± 2.1 |
| C#CC(=C)N=S=C(O)Br | 43.5 ± 0.7 | 36.4 ± 0.7 |
| C#CC(=N)COC(=S)Br | 46.4 ± 0.7 | 8.7 ± 0.6 |
| C#C/C(C)=N\SC(=O)Br | 62.1 ± 0.6 | -6.1 ± 0.6 |
| O=C1C=C=C(CBr)NS1 | 62.9 ± 0.7 | 7.7 ± 0.6 |
| BrC12CC(=C=CO1)NS2 | 68.1 ± 0.6 | 40.7 ± 0.6 |
| BrC12C=C=C(CO1)NS2 | 69.1 ± 0.7 | 48.2 ± 0.6 |